Isomers, calculated energies in kcal/mol (gas phase, electronic energies; best shapes found; ±0.5 kcal/mol)

| isomer | energy |
|---|---|
| C=NP(F)CCO | 0.0 |
| CN1OCCP1F | 21.5 |
| C=CP(F)N(C)O | 36.7 |